Calculated barriers (gas phase, electronic energies; relative to separate molecules; closed-shell steps only; machine-learned potential)

Br[C@@H]1N[C@@H]1[NH2:3].O=C(C1=NC1)[C:1]1=[N:2]S(=O)OO1>>O=C(C1=NC1)[C:1]1([NH:3]C2NC2Br)OOS(=O)[NH:2]1
broken N3-H4; formed C1-N3, N2-H4
barrier 33.0 ± 1.2 kcal/mol

C[C:2](O)(C(CN)=[CH2:1])[O:3][NH2:4]>>C/[C:2](O)=C(\CN)[CH3:1].[O:3]=[NH:4]
broken C2-O3, N4-H5; formed C1-H5
barrier 47.3 ± 0.6 kcal/mol

C[NH:3]C#[C:4]C#N.O=[C:1]=[C:2]=CCS>>C[NH+:3]1[C-]=[C:4](C#N)/[C:2](=C\CS)[C:1]1=O
formed C1-N3, C2-C4
barrier 21.3 ± 0.9 kcal/mol

C[C@]1(O)[NH:1][C@@H:2]1[NH2:3]>>CC(O)([NH2:1])[CH:2]=[NH:3]
broken N1-C2, N3-H4; formed N1-H4
barrier 40.8 ± 0.4 kcal/mol

C[C@@:1]1([OH:2])[C@@H](N)[NH:3]1>>C[C:1](C(N)[NH2:3])=[O:2]
broken C1-N3, O2-H4; formed N3-H4
barrier 40.9 ± 0.4 kcal/mol

C[C@:1]1([OH:2])N[C@@H:3]1N>>C[C:1](N[CH2:3]N)=[O:2]
broken C1-C3, O2-H4; formed C3-H4
barrier 53.9 ± 0.4 kcal/mol

C[C@]1(O)[NH:1][C@@H:2]1[NH2:3]>>CC1(O)[N:1]=[CH:2]1.[NH3:3]
broken N1-H4, C2-N3; formed N3-H4
barrier 56.1 ± 0.4 kcal/mol

C[C@@:1]1([OH:2])[C@@H](N)[NH:3]1>>C[C:1]1=[N:3]C1N.[OH2:2]
broken C1-O2, N3-H4; formed O2-H4
barrier 63.8 ± 0.4 kcal/mol